Easiest reactions found, calculated (electronic energies, gas phase; products in contact; closed-shell steps only; machine-learned potential)

Start: CSC=[NH2+]

| product | barrier (kJ/mol) | reaction energy (kJ/mol) |
|---|---|---|
| C[SH+]C=N | 224 ± 1 | 142 ± 1 |
| C[NH2+]C=S | 325 ± 1 | 92 ± 1 |
| C.NC#[S+] | 341 ± 8 | 121 ± 1 |
| [NH3+]C1CS1 | 347 ± 1 | 61 ± 1 |

Start: [NH2+]=CC1CCC1

| product | barrier (kJ/mol) | reaction energy (kJ/mol) |
|---|---|---|
| [NH2+]=C1CCCC1 | 138 ± 2 | -121 ± 2 |
| C=C.C=CC=[NH2+] | 198 ± 2 | 80 ± 2 |
| [NH3+][C@@H]1[C@@H]2CC[C@H]12 | 293 ± 2 | 72 ± 2 |

Start: C=C(C)C=[NH2+]

| product | barrier (kJ/mol) | reaction energy (kJ/mol) |
|---|---|---|
| C=C1CC1[NH3+] | 329 ± 1 | 144 ± 1 |

Start: CC(C)C=[NH2+]

| product | barrier (kJ/mol) | reaction energy (kJ/mol) |
|---|---|---|
| C[C+](C)CN | 152 ± 1 | 145 ± 1 |
| C[C@H]1[NH2+][C@@H]1C | 206 ± 2 | 43 ± 1 |
| C=CC.C=[NH2+] | 222 ± 1 | 130 ± 1 |
| C[C+](C)C=N.[H][H] | 344 ± 1 | 306 ± 1 |
| C/C=C/[NH2+]C | 348 ± 2 | 48 ± 1 |
| CC(C)C#[NH+].[H][H] | 408 ± 2 | 186 ± 1 |